Computed barriers for different R in [R]COP(OC)OC (gas phase, electronic energies; products apart; closed-shell steps only; lowest routes found; from a machine-learned potential, ±0.6 kcal/mol)

R = chloromethyl: COP(OC)OCCCl → COPOC.O=CCCl

R,barrier / kcal/mol,reaction energy / kcal/mol
trimethylsilyl,71,+43
fluoromethyl,69,+41
aminomethyl,67,+37
2-oxopropyl,71,+39
H,71,+42
ethynyl,67,+39
chloromethyl,72,+41